[R]C1C=CCC1 with hydrogen fluoride (addition): computed barriers for 13 substituents R (electronic energies, gas phase; relative to separate molecules; lowest routes found; from a machine-learned potential)

R = hydroxy: F.OC1C=CCC1 → O[C@H]1CCC[C@H]1F

barrier, eV
F.OC1C=CCC1 → O[C@H]1CCC[C@H]1F: 1.74 ± 0.02
C[Si](C)(C)C1C=CCC1.F → C[Si](C)(C)[C@H]1CCC[C@H]1F: 1.76 ± 0.03
F.O=C(O)CC1C=CCC1 → O=C(O)C[C@H]1CCC[C@H]1F: 1.78 ± 0.03
F.NC1C=CCC1 → N[C@H]1CCC[C@H]1F: 1.81 ± 0.02
C=CCC1C=CCC1.F → C=CC[C@H]1CCC[C@H]1F: 1.81 ± 0.03
F.NCC1C=CCC1 → NC[C@H]1CCC[C@H]1F: 1.82 ± 0.03
C1=CCCC1.F → FC1CCCC1: 1.89 ± 0.02
F.Fc1ccc(C2C=CCC2)cc1 → Fc1ccc([C@H]2CCC[C@H]2F)cc1: 1.91 ± 0.04
CC(C)(C)C1C=CCC1.F → CC(C)(C)[C@H]1CCC[C@H]1F: 1.93 ± 0.03
Clc1ccc(C2C=CCC2)cc1.F → F[C@H]1CCC[C@H]1c1ccc(Cl)cc1: 1.93 ± 0.04
C1=CC(C2CC2)CC1.F → F[C@H]1CCC[C@H]1C1CC1: 1.93 ± 0.03
COC(=O)C1C=CCC1.F → COC(=O)[C@H]1CCC[C@H]1F: 1.95 ± 0.03
F.FC(F)(F)OC1C=CCC1 → F[C@H]1CCC[C@H]1OC(F)(F)F: 2.14 ± 0.03